Computed reactions and barriers (gas phase, no zero-point energy; products apart; closed-shell steps only; ±2 kJ/mol)

C[N:1]([CH3:2])[CH2:3]/C(N)=[CH:4]\F → C[N:1]=[CH2:2].NC(=[CH2:3])[CH2:4]F (fragmentation): broken N1–C3, C2–H5; formed C4–H5; barrier 253 kJ/mol; ΔE = +54 kJ/mol

CN(C)C/C([NH2:1])=[CH:2]\F → CN(C)CC(=[NH:1])[CH2:2]F ([1,3] hydrogen shift): broken N1–H3; formed C2–H3; barrier 261 kJ/mol; ΔE = -18 kJ/mol

CN(C)[CH2:1]/C(=C\F)[NH2:2] → CN(C)/[CH:1]=C(\[CH-]F)[NH3+:2] ([1,3] hydrogen shift): broken C1–H3; formed N2–H3; barrier 334 kJ/mol; ΔE = +282 kJ/mol

CN(C/C(N)=[CH:2]\[F:3])[CH3:1] → CN1CC(N)=[CH:2][CH2:1]1.[FH:3] (loss of hydrogen fluoride): broken C1–H4, C2–F3; formed C1–C2, F3–H4; barrier 409 kJ/mol; ΔE = -27 kJ/mol